Easiest reactions found, calculated (electronic energies, gas phase; reactants and products apart; closed-shell steps only; from a machine-learned potential)

**COC(C#N)NS**

| product | barrier (kJ/mol) | reaction energy (kJ/mol) | kind |
|---|---|---|---|
| C=O.N=C=CNS | 262 ± 2 | 170 ± 2 | loss of formaldehyde |
| COC=C=N.N=S | 272 ± 2 | 274 ± 9 |  |

**C#C/C(C)=C(/CC)C(N)=S**

| product | barrier (kJ/mol) | reaction energy (kJ/mol) | kind |
|---|---|---|---|
| CCC1=C(N)SC=C=C1C | 104 ± 3 | 48 ± 3 | ring closure (ring of 6) |
| C=C=C(C)C1(CC)SC1=N | 229 ± 3 | 58 ± 3 |  |
| C#C[C@@]1(C)SC(=N)[C@@H]1CC | 306 ± 3 | 32 ± 3 |  |
| C=C=C(C)/C(=C\C)C(N)=S | 316 ± 3 | -8 ± 3 | [1,5] hydrogen shift |

**N=C/C(S)=C/O.O=C(Cl)C1=NOO1**

| product | barrier (kJ/mol) | reaction energy (kJ/mol) | kind |
|---|---|---|---|
| O[C@@H]1O[C@@](Cl)(C2=NOO2)NC=C1S | 110 ± 4 | -68 ± 4 | [4+2] cycloaddition |
| N=CC(=S)[C@@H](O)O[C@H](Cl)C1=NOO1 | 166 ± 4 | -4 ± 4 | addition |
| N=C=C(S)[C@@H](O)O[C@H](Cl)C1=NOO1 | 222 ± 4 | 40 ± 4 | addition |

**CC[C@@H](Br)[C@@H](N)O**

| product | barrier (kJ/mol) | reaction energy (kJ/mol) | kind |
|---|---|---|---|
| CCC(Br)C=O.N | 174 ± 2 | 55 ± 2 | loss of ammonia |
| Br.C/C=C/C(N)O | 213 ± 2 | 95 ± 2 | loss of hydrogen bromide |
| CCC(Br)C=N.O | 239 ± 2 | 62 ± 2 | loss of water |
| Br.C/C=C\C(N)O | 247 ± 2 | 103 ± 2 | loss of hydrogen bromide |
| Br.CC/C=C(\N)O | 248 ± 2 | 79 ± 2 | loss of hydrogen bromide |
| C[C@H](Br)C[C@@H](N)O | 257 ± 2 | 4 ± 2 |  |
| CCCBr.NC=O | 323 ± 2 | 10 ± 2 |  |
| CCCBr.N=CO | 407 ± 2 | 55 ± 2 |  |

**CC(C)=NC=N.CNNC=N**

| product | barrier (kJ/mol) | reaction energy (kJ/mol) | kind |
|---|---|---|---|
| CNNC(=N)C(C)(C)/N=C\N | 155 ± 3 | -103 ± 3 | addition |
| CNNC(N)C(C)(C)N=C=N | 198 ± 3 | -63 ± 3 | addition |
| C.CNN(C=N)/C(C)=N/C=N | 355 ± 3 | -34 ± 3 |  |

**C=CC(Cl)(CC)N=O**

| product | barrier (kJ/mol) | reaction energy (kJ/mol) | kind |
|---|---|---|---|
| CC/C(Cl)=C\CN=O | 92 ± 9 | -5 ± 2 | [1,3] shift of a group |
| C=C/C(Cl)=C/C.N=O | 181 ± 2 | 90 ± 2 |  |
| C=C/C(=C\C)N=O.Cl | 234 ± 9 | 57 ± 2 | loss of hydrogen chloride |
| C#C.CC/C(Cl)=N/O | 256 ± 2 | 84 ± 2 | loss of acetylene |

**CO/C([SiH3])=C\C(C)Cl**

| product | barrier (kJ/mol) | reaction energy (kJ/mol) | kind |
|---|---|---|---|
| C/C=C\C([SiH3])(Cl)OC | 164 ± 2 | 21 ± 2 | [1,3] shift of a group |
| C[C@H](C(=O)[SiH3])[C@@H](C)Cl | 314 ± 2 | -70 ± 2 | [1,3] shift of a group |
| C[C@@H](Cl)[C@@H](C)C(=O)[SiH3] | 323 ± 2 | -71 ± 2 | [1,3] shift of a group |
| C/C=C/C(=O)[SiH3].CCl | 331 ± 2 | 25 ± 2 | loss of chloromethane |

**CN1C=C(C(C)(C)Cl)SC1**

| product | barrier (kJ/mol) | reaction energy (kJ/mol) | kind |
|---|---|---|---|
| C=[N+](C)/C=C(\[S-])C(C)(C)Cl | 114 ± 3 | 103 ± 3 | ring opening |
| C[N+]1=CSC(C(C)(C)Cl)[CH-]1 | 249 ± 3 | 104 ± 3 | hydrogen shift |
| CN1[CH-][S+]=C(C(C)(C)Cl)C1 | 294 ± 3 | 135 ± 3 | hydrogen shift |
| CC/N=C\C(=S)C(C)(C)Cl | 367 ± 3 | 48 ± 3 |  |

**O=C=C(Br)C(=O)NO**

| product | barrier (kJ/mol) | reaction energy (kJ/mol) | kind |
|---|---|---|---|
| O=C=C(Br)/C(O)=N\O | 190 ± 2 | 24 ± 2 | [1,3] hydrogen shift |
| O=C1C(Br)C(=O)N1O | 241 ± 3 | -37 ± 2 |  |
| O=C=CBr.O=C=NO | 245 ± 3 | 134 ± 2 |  |
| O=C=NO.OC#CBr | 306 ± 2 | 272 ± 2 |  |
| O=C=C(Br)/C(O)=N/O | 344 ± 2 | 18 ± 2 |  |

**CC(C)(C(=O)O)C1C=C1**

| product | barrier (kJ/mol) | reaction energy (kJ/mol) | kind |
|---|---|---|---|
| CC1(C)C(=O)O[C@@H]2C[C@@H]21 | 201 ± 2 | -135 ± 2 |  |
| CC(C)=C(O)OC1C=C1 | 207 ± 2 | 136 ± 2 | [3,3] sigmatropic shift |
| CC(C)C1C=C1.O=C=O | 315 ± 2 | -15 ± 2 | loss of carbon dioxide |

**OC1=C2N=CCC2PC=C1**

| product | barrier (kJ/mol) | reaction energy (kJ/mol) | kind |
|---|---|---|---|
| OC1=CC=P[C@@H]2CC=N[C@@H]12 | 131 ± 3 | 11 ± 3 | [1,5] hydrogen shift |
| O/C(=C/C=P)C1=CCC=N1 | 150 ± 3 | 93 ± 3 | ring opening |
| OC1=CC=P[C@@H]2CC=N[C@H]12 | 224 ± 3 | 5 ± 3 | [1,5] hydrogen shift |
| OC1=CC=PC2CCN=C12 | 267 ± 9 | -23 ± 3 | [1,7] hydrogen shift |
| OC1=C[C@@H]2P[C@H]3C[C@@H]2N=C13 | 325 ± 3 | 270 ± 3 | ring closure (ring of 5) |
| O[C@@H]1C=CP[C@H]2C=CN=C12 | 331 ± 3 | 33 ± 3 | [1,5] hydrogen shift |
| C=C/N=C1\CP=CC=C1O | 361 ± 3 | 44 ± 3 |  |
| OC1=CCP[C@@H]2[C@H]3C=N[C@]132 | 364 ± 3 | 204 ± 3 |  |

**O=C1CCC12CCNC2**

| product | barrier (kJ/mol) | reaction energy (kJ/mol) | kind |
|---|---|---|---|
| C=NCCC1=C(O)CC1 | 197 ± 3 | 85 ± 3 |  |
| C=C1CCNC1.C=C=O | 226 ± 3 | 111 ± 3 | retro-[2+2] cycloaddition |
| CCC(=O)C1=CNCC1 | 264 ± 9 | -56 ± 3 |  |
| C=CNCC1=C(O)CC1 | 305 ± 3 | 101 ± 3 |  |
| O=C1CCC12[CH-]C[NH2+]C2 | 310 ± 3 | 269 ± 3 | hydrogen shift |
| O=C[C@@H]1C[C@@]12CCNC2 | 336 ± 3 | 37 ± 3 |  |
| OC1=CCC12CCNC2 | 347 ± 3 | 56 ± 3 |  |
| C=NCCC1CCC1=O | 409 ± 3 | 53 ± 3 |  |
| C=NCC1(C)CCC1=O | 436 ± 3 | 44 ± 3 |  |